Loss of water, calculated (electronic energies, gas phase; closed-shell steps only; from a machine-learned potential)

barrier in kcal/mol
CC#CC(CO)COc1ccccc1 | C=C(C#CC)COc1ccccc1.O | 67.0 ± 0.6
CC(=O)CC(CO)CO | C=C(CO)CC(C)=O.O | 69.7 ± 0.4
OCC(CO)C1CC1 | O.O=CCCC1CC1 | 84.1 ± 0.3
C#CC(CO)CC(C)C | C#CC(=C)CC(C)C.O | 69.9 ± 0.4
CC(C)C(CO)CC(F)F | C=C(CC(F)F)C(C)C.O | 71.8 ± 0.7
C=NC(CC)C(C)(C)O | C=NC(CC)C(=C)C.O | 70.3 ± 0.6
CP(C)C(CO)CCF | C=C(CCF)P(C)C.O | 68.3 ± 0.6
CCC(CO)CO | C=C(CC)CO.O | 73.3 ± 0.3
O=C[C@H](O)[C@@H](O)CS | O.O=CC(C=O)CS | 72.8 ± 0.6
CC[C@](C)(O)C[C@H](C)F | C/C=C(/C)CC(C)F.O | 68.4 ± 0.6
O=C(O)[C@H](CO)C[C@H]1CO1 | O.O=C=C(CO)CC1CO1 | 82.6 ± 0.4
CC(CO)[Si](C)(C)C | C=C(C)[Si](C)(C)C.O | 68.6 ± 0.6
C[Si](C)(C)C(CO)CCN | C=C(CCN)[Si](C)(C)C.O | 66.6 ± 0.7
COC(C)CO | C=C(C)OC.O | 78.0 ± 0.2
C=C(C)CC(CO)OC | C=C(C)CC(=C)OC.O | 78.2 ± 0.4